Calculated reaction path (gas phase, no zero-point energy; from a machine-learned potential, ±2 kJ/mol)

NC1(F)CCCN1 → F.N=C1CCCN1 (loss of hydrogen fluoride)

Start (Å)
N -0.444 -1.423 -1.624
C -0.285 -0.754 -0.385
F -0.614 -1.673 0.684
C 1.125 -0.256 -0.091
C 0.912 1.073 0.661
C -0.601 1.148 0.879
N -1.112 0.390 -0.265
H -1.414 -1.654 -1.783
H 0.084 -2.285 -1.620
H 1.655 -0.996 0.500
H 1.654 -0.108 -1.029
H 1.235 1.908 0.042
H 1.460 1.115 1.599
H -0.877 0.687 1.832
H -0.983 2.165 0.857
H -2.089 0.142 -0.184

Saddle point (Å), 95 kJ/mol above the start
N -0.506 -1.436 -1.580
C -0.198 -0.475 -0.703
F -1.349 -1.816 0.729
C 1.154 -0.229 -0.120
C 0.973 1.099 0.620
C -0.536 1.153 0.857
N -1.043 0.458 -0.326
H -1.326 -1.916 -1.191
H 0.248 -2.092 -1.711
H 1.321 -1.061 0.565
H 1.935 -0.227 -0.877
H 1.280 1.929 -0.014
H 1.537 1.144 1.547
H -0.830 0.574 1.733
H -0.934 2.162 0.910
H -2.022 0.214 -0.365

Product (Å), -42 kJ/mol from the start
N -0.373 -1.542 -1.346
C -0.040 -0.613 -0.522
F -2.894 -1.465 -1.294
C 1.330 -0.229 -0.016
C 1.095 1.113 0.685
C -0.377 1.046 1.102
N -0.945 0.198 0.072
H -1.949 -1.634 -1.446
H 0.428 -2.033 -1.717
H 1.658 -0.997 0.686
H 2.054 -0.180 -0.825
H 1.234 1.927 -0.023
H 1.757 1.276 1.532
H -0.490 0.599 2.094
H -0.855 2.023 1.110
H -1.929 -0.006 -0.020

Bond lengths, start to saddle to product (Å; atoms in order): N1-H8 1.01, 1.03, 1.58; C2-F3 1.45, 2.27, 3.08; F3-H8 2.59, 1.92, 0.97


C=C=C1S[C@@H]1[C@@H](N)S → C=C=C1S[C@@H]1[C@@H]([NH3+])[S-] ([1,3] hydrogen shift)

Start (Å)
C 2.264 0.291 -2.566
C 1.592 0.578 -1.479
C 0.925 0.868 -0.413
S 1.040 1.646 1.159
C -0.330 0.738 0.305
C -0.718 -0.594 0.887
N -1.551 -0.386 2.055
S -1.614 -1.578 -0.349
H 2.825 -0.631 -2.647
H 2.270 0.965 -3.412
H -1.160 1.373 0.015
H 0.199 -1.164 1.068
H -1.013 0.081 2.776
H -1.865 -1.276 2.421
H -2.710 -0.809 -0.328

Saddle point (Å), 131 kJ/mol above the start
C 2.538 0.247 -2.437
C 1.770 0.527 -1.415
C 1.008 0.808 -0.411
S 1.001 1.546 1.185
C -0.315 0.698 0.170
C -0.793 -0.643 0.639
N -1.778 -0.459 1.764
S -1.929 -1.415 -0.545
H 3.080 -0.688 -2.488
H 2.643 0.941 -3.261
H -1.088 1.362 -0.203
H 0.052 -1.255 0.947
H -1.692 0.426 2.260
H -1.724 -1.227 2.423
H -2.624 -0.767 0.864

Product (Å), 83 kJ/mol from the start
C 2.601 0.340 -2.358
C 1.738 0.593 -1.408
C 0.881 0.843 -0.476
S 0.702 1.649 1.081
C -0.469 0.639 0.006
C -0.854 -0.731 0.492
N -1.656 -0.527 1.796
S -1.903 -1.591 -0.625
H 3.215 -0.549 -2.328
H 2.711 1.006 -3.203
H -1.268 1.215 -0.447
H 0.043 -1.265 0.812
H -1.156 0.012 2.507
H -1.907 -1.456 2.129
H -2.528 -0.075 1.518

Bond lengths, start to saddle to product (Å; atoms in order): S8-H15 1.34, 1.70, 2.70; N7-H15 2.68, 1.27, 1.02


C=C=NC(C)(C)C#CCC → CCC(=C=C(C)C)CC#N ([3,3] sigmatropic shift)

Start (Å)
C -1.117 -1.965 -1.982
C -0.729 -1.984 -0.729
N -0.397 -2.083 0.441
C 0.228 -0.970 1.199
C -0.703 -0.667 2.371
C 1.572 -1.485 1.702
C 0.411 0.224 0.367
C 0.540 1.175 -0.367
C 0.656 2.320 -1.267
C -0.685 2.696 -1.895
H -2.121 -1.660 -2.230
H -0.433 -2.253 -2.764
H -0.266 0.110 2.996
H -1.668 -0.321 2.007
H -0.848 -1.569 2.961
H 2.053 -0.722 2.313
H 2.224 -1.724 0.864
H 1.416 -2.382 2.299
H 1.379 2.082 -2.049
H 1.061 3.168 -0.715
H -1.089 1.858 -2.460
H -1.406 2.963 -1.125
H -0.566 3.543 -2.568

Saddle point (Å), 88 kJ/mol above the start
C -0.590 -0.854 -1.779
C -0.447 -1.799 -0.817
N -0.188 -2.256 0.255
C 0.458 -0.944 1.383
C -0.536 -1.046 2.516
C 1.820 -1.521 1.694
C 0.434 0.225 0.618
C 0.196 0.773 -0.477
C 0.224 1.973 -1.338
C -1.129 2.367 -1.922
H -1.593 -0.517 -1.999
H 0.122 -0.839 -2.594
H -0.192 -0.443 3.357
H -0.620 -2.082 2.836
H -1.514 -0.686 2.207
H 1.711 -2.550 2.029
H 2.460 -1.497 0.815
H 2.292 -0.939 2.485
H 0.610 2.792 -0.730
H 0.941 1.817 -2.146
H -1.050 3.324 -2.437
H -1.877 2.462 -1.136
H -1.481 1.631 -2.641

Product (Å), -125 kJ/mol from the start
C -0.528 -0.956 -1.803
C -0.535 -2.289 -1.207
N -0.537 -3.343 -0.733
C 0.602 -0.472 1.613
C -0.409 -0.407 2.723
C 1.979 -0.947 1.986
C 0.296 -0.154 0.380
C -0.009 0.118 -0.865
C 0.123 1.497 -1.460
C -1.212 2.098 -1.893
H -1.545 -0.720 -2.124
H 0.086 -0.984 -2.707
H -0.058 0.257 3.515
H -0.542 -1.397 3.162
H -1.372 -0.052 2.368
H 1.926 -1.958 2.391
H 2.647 -0.951 1.129
H 2.403 -0.306 2.761
H 0.598 2.145 -0.724
H 0.794 1.447 -2.324
H -1.075 3.117 -2.250
H -1.910 2.121 -1.057
H -1.670 1.529 -2.701

Changing bonds at start, saddle and product (Å; atoms numbered as listed): N3-C4 1.48, 1.85, 3.88; C1-C8 3.90, 2.23, 1.52